Reactions found by calculation (gas phase, no zero-point energy; products apart; closed-shell steps only; from a machine-learned potential)

ClC[CH2:1][O:2][CH2:3]C1=[CH:4]C1 → C1C(=[CH2:3])[CH2:4]1.ClC[CH:1]=[O:2] (fragmentation): broken C1–H5, O2–C3; formed C4–H5; barrier 1.90 ± 0.02 eV, ΔE -0.34 ± 0.03 eV

C1=C(CO[CH2:3][CH2:2][Cl:1])C1 → C1=C(CO[CH:3]=[CH2:2])C1.[ClH:1] (loss of hydrogen chloride): broken Cl1–C2, C3–H4; formed Cl1–H4; barrier 2.76 ± 0.02 eV, ΔE 0.62 ± 0.02 eV

Cl[CH2:1][CH2:2][O:3]CC1=CC1 → C1=C(C[OH:3])C1.Cl[CH:1]=[CH2:2] (fragmentation): broken C1–H4, C2–O3; formed O3–H4; barrier 3.19 ± 0.02 eV, ΔE 0.72 ± 0.02 eV

CCC(C)(C#N)[C:1](C)([CH3:2])[O:3]S → CCC(C)(C#N)[C:1](C)=[CH2:2].S[OH:3] (fragmentation): broken C1–O3, C2–H4; formed O3–H4; barrier 2.54 ± 0.03 eV, ΔE 0.79 ± 0.03 eV

CCC(C)(C(C)(C)O[SH:3])[C:1]#[N:2] → CCC1(C)C(C)(C)O[S:3][C:1]1=[NH:2] (rearrangement): broken S3–H4; formed C1–S3, N2–H4; barrier 2.74 ± 0.03 eV, ΔE -0.33 ± 0.03 eV

CC[C:1](C)(C#[N:2])[C:3](C)(C)[O:4][SH:5] → CC[C:1](C)=C=[N:2][SH:5].C[C:3](C)=[O:4] (loss of acetone): broken C1–C3, O4–S5; formed N2–S5; barrier 3.08 ± 0.10 eV, ΔE 1.12 ± 0.03 eV

CC(=C=C(C(C)C)[SH:2])[NH2:1] → CC(=C=C(C(C)C)[S-:2])[NH3+:1] ([1,5] hydrogen shift): broken S2–H3; formed N1–H3; barrier 1.41 ± 0.03 eV, ΔE 1.28 ± 0.03 eV

CC(N)=[C:1]=C(C(C)C)[SH:2] → C/C(N)=[CH:1]\C(C(C)C)=[S:2] ([1,3] hydrogen shift): broken S2–H3; formed C1–H3; barrier 1.60 ± 0.03 eV, ΔE -0.96 ± 0.03 eV

CC(N)=C=[C:1]([SH:2])[CH:3](C)C → CC(N)=C=[C:1]=[S:2].C[CH2:3]C (fragmentation): broken C1–C3, S2–H4; formed C3–H4; barrier 3.26 ± 0.03 eV, ΔE 0.47 ± 0.03 eV

CC(C)C(=C=[C:2](N)[CH3:1])[SH:3] → CC(C)C(C#[C:2]N)=[S:3].[CH4:1] (loss of methane): broken C1–C2, S3–H4; formed C1–H4; barrier 3.45 ± 0.03 eV, ΔE 0.84 ± 0.03 eV